Loss of hydrogen bromide, calculated (electronic energies, gas phase; products apart; machine-learned potential, ±0.03 eV)

reaction energy in eV
C=CC(O)(Br)CCCC | Br.C=C/C(O)=C/CCC | +0.73
CN(S)C1=CCC(Br)C1 | Br.CN(S)C1=CC=CC1 | +0.77
C[C@@H](Br)/C([SiH3])=C\C[C@H](C)O | Br.C/C=C([SiH3])\C=C\C(C)O | +0.83
COCC(Br)(CCl)OC | Br.CO/C=C(/CCl)OC | +0.95
COC(C)(Br)C=N | Br.C=C(C=N)OC | +0.87
C=CC(O)(Br)CCCC | Br.C=CC(=O)CCCC | +0.37